Calculated barriers (gas phase, electronic energies; machine-learned potential, ±0.6 kcal/mol)

Start: OCOC/C=N/F

| product | barrier (kcal/mol) | kind |
|---|---|---|
| C=O.OC/C=N/F | 50.4 | loss of formaldehyde |
| F.N#CCOCO | 51.1 | loss of hydrogen fluoride |
| C=CNF.O=CO | 55.9 | loss of formic acid |

Start: CCCC(N)O[SiH2]O

| product | barrier (kcal/mol) | kind |
|---|---|---|
| CCCC(N)[OH+][SiH2][O-] | 50.6 | [1,3] hydrogen shift |
| CCCC(N)=O.O[SiH3] | 59.1 |  |
| CC/C=C/O[SiH2]O.N | 80.0 | loss of ammonia |
| CCC.N=CO[SiH2]O | 101.3 |  |